[1,5] shift of a group, calculated reaction energy and barrier (electronic energies, gas phase; closed-shell steps only; from a machine-learned potential)

reaction energy, barrier in kcal/mol
CC[C@@]1(Cl)[C@H](N)[C@]12C=CC=C2F>>CC[C@]1(Cl)C2=CC=C[C@@]2(F)[C@H]1N  8.2 ± 0.9  16.5 ± 0.8
CC[C@@]1(Cl)[C@H](N)[C@]12C=CC=C2F>>CC[C@@]1(Cl)[C@H](N)C2=CC=C[C@@]21F  8.8 ± 0.8  28.6 ± 0.9
CC1C=C(O)C(F)=C1Cl>>CC1(Cl)C=CC(O)=C1F  2.1 ± 0.6  52.3 ± 0.6
C=CN=C=NC1=CC1C>>CC1C=C1C/C=N\C#N  -13.1 ± 0.6  58.9 ± 0.6
Nc1ccc([C@@H]2O[C@@H]2Br)cc1>>NC12C=CC(=CC(Br)O1)C=C2  62.1 ± 0.8  68.9 ± 0.8
FC1C=CC1=C=S>>FC(=S)C1=CC=C1  18.7 ± 0.5  69.4 ± 0.6
C=C(C)/C(C)=C/CF>>C=C/C(C)=C(/C)CF  1.6 ± 0.6  74.1 ± 0.6
Fc1ccc([C@@H]2O[C@@H]2Cl)cc1>>FC12C=CC(=CC(Cl)O1)C=C2  61.3 ± 0.8  83.9 ± 0.9
N#CC[C@@H]1O[C@H]1c1ccc(C(F)(F)F)cc1>>N#CCC1C=C2C=CC(C(F)(F)F)(C=C2)O1  62.3 ± 1.1  89.9 ± 1.1
C=C/C=C/C(C)O>>C/C=C/C=C/CO  1.2 ± 0.3  93.8 ± 0.4